Calculated barriers (electronic energies, gas phase; relative to separate molecules; ±3 kJ/mol)

# C=CCC1CP1.CN=C=CBr
* C=N/C(=C\Br)CCCC1CP1, Ea = 123 kJ/mol  (addition)
* C=N/C(=C\Br)[C@@H](C)C[C@@H]1CP1, Ea = 148 kJ/mol  (addition)
* CN(C#CBr)CCCC1CP1, Ea = 193 kJ/mol  (addition)